Loss of formaldehyde, calculated barrier and reaction energy (gas phase, no zero-point energy; relative to separate molecules; products apart, ions in contact; closed-shell steps only; ±0.6 kcal/mol)

(barrier, reaction energy; kcal/mol)
- OCOC1=C=C(F)OCC1 → C=O.O=C1C=C(F)OCC1: 7, -29
- OCN=C=S.c1ccncc1 → C=O.N#C[S-].c1cc[nH+]cc1: 11, 3
- CC(=C=NCO)C([SiH3])S → C=O.C[C@H](C#N)[C@@H]([SiH3])S: 27, -7
- CCC(N=N)(OC)C(C)=S → C=O.CC/C(=N/N)C(C)=S: 43, 3
- CO/C(CCO)=C(/F)Cl → C=C(OC)C(F)Cl.C=O: 44, 13
- COC1=CC(CO)N=C1 → C=O.COC1=CC=NC1: 47, 21
- CON1CC=C(C)C(F)C1=O → C=O.CC1=CCN=C(O)C1F: 50, -17
- C#CCOCCl → C=C=CCl.C=O: 51, 13
- COCC1=NCSCC1 → C=C1CCSCN1.C=O: 55, 14
- CCC(O)(/C=N/N)OC → C=O.CC/C(O)=C/NN: 55, 24
- C=C(CC)N(C)OCO → C=O.CC/C(CO)=N/C: 57, -13
- COCN=C=S → C=NC=S.C=O: 59, 33
- OCCN=C=S → C=NC=S.C=O: 71, 42
- C=C(/C=C(/C)O)OC → C=C=CC(C)O.C=O: 76, 40
- CCCC(CC)(CO)SC → C=O.CCCC(CC)SC: 89, 20